Isomers, calculated energies in kcal/mol (gas phase, no zero-point energy; best shapes found; ±0.8 kcal/mol)

CCC/C=C(\C(C)=O)N(C)N  0
CCC1CC(N(C)N)=C(C)O1  3
C/C=C/CC(C(C)=O)N(C)N  3